Computed reactions, easiest found (gas phase, electronic energies; products apart; ±3 kJ/mol)

C=CN(CO)C(C)CCC

| product | barrier (kJ/mol) | reaction energy (kJ/mol) |
|---|---|---|
| C/C=N/C(C)CCC.C=O | 139 | +47 |
| C=CNC(C)CCC.C=O | 188 | +73 |
| C/C=N\C(C)CCC.C=O | 214 | +62 |
| [CH-]=C[NH+](CO)C(C)CCC | 320 | +277 |
| C[C@H]1C[C@@H](C)N(CO)[C@@H]1C | 414 | -65 |